Calculated start, saddle point and product (gas phase, electronic energies; from a machine-learned potential, ±1.6 kcal/mol)

O=C1[C@@H](c2cccs2)CC[C@H]1C(F)F → [O-]C1=C([C@H]2C=CC=[S+]2)CC[C@H]1C(F)F ([1,2] hydrogen shift)

24
reactant, positions in Å
O -2.31 0.95 -0.48
C -1.56 0.08 -0.14
C -0.63 -0.71 -1.07
C -0.33 -1.97 -0.25
C -0.24 -1.46 1.19
C -1.40 -0.45 1.29
C 0.59 0.13 -1.34
C 0.69 1.49 -1.38
C 1.99 1.95 -1.72
C 2.87 0.92 -1.92
S 2.11 -0.60 -1.70
C -1.18 0.63 2.31
F -0.21 1.49 1.89
F -2.30 1.35 2.51
H -1.15 -0.92 -2.00
H -1.17 -2.67 -0.34
H 0.57 -2.49 -0.57
H -0.32 -2.25 1.93
H 0.71 -0.94 1.34
H -2.33 -0.96 1.55
H -0.15 2.15 -1.19
H 2.27 2.98 -1.80
H 3.91 0.97 -2.18
H -0.86 0.24 3.28

24
transition state, 65.1 kcal/mol above the reactant
O -1.56 1.43 0.03
C -1.06 0.37 0.36
C 0.01 -0.32 -0.29
C 0.28 -1.67 0.29
C -0.43 -1.60 1.66
C -1.48 -0.49 1.56
C 0.67 0.22 -1.49
C 0.57 1.54 -2.03
C 1.58 1.82 -2.95
C 2.48 0.79 -3.13
S 2.11 -0.58 -2.16
C -1.56 0.31 2.85
F -0.42 1.02 3.02
F -2.59 1.19 2.82
H -0.29 -0.35 -1.84
H -0.12 -2.48 -0.32
H 1.35 -1.87 0.40
H -0.86 -2.56 1.94
H 0.31 -1.33 2.42
H -2.48 -0.88 1.37
H -0.24 2.19 -1.75
H 1.66 2.75 -3.49
H 3.31 0.74 -3.81
H -1.69 -0.33 3.72

24
product, 60.0 kcal/mol relative to the reactant
O -1.68 1.38 -0.08
C -1.07 0.37 0.24
C -0.15 -0.43 -0.55
C 0.15 -1.71 0.18
C -0.16 -1.38 1.65
C -1.30 -0.37 1.57
C 0.12 -0.20 -2.00
C 0.29 1.28 -2.12
C 1.55 1.70 -2.48
C 2.48 0.68 -2.63
S 1.81 -0.86 -2.33
C -1.35 0.55 2.76
F -0.27 1.38 2.77
F -2.45 1.33 2.75
H -0.58 -0.66 -2.71
H -0.54 -2.49 -0.17
H 1.16 -2.09 0.05
H -0.41 -2.26 2.24
H 0.72 -0.90 2.09
H -2.26 -0.87 1.51
H -0.54 1.92 -1.92
H 1.82 2.74 -2.57
H 3.54 0.79 -2.76
H -1.33 0.00 3.71

Bond lengths, start to saddle to product (Å; atoms in order): C3–H15 1.09, 1.58, 2.22; C7–H15 2.14, 1.17, 1.09